Lowest calculated barriers found (gas phase, no zero-point energy; reactants and products apart; closed-shell steps only; from a machine-learned potential)

CO.N#C/C=C\C#N

| product | barrier (kJ/mol) | reaction energy (kJ/mol) | kind |
|---|---|---|---|
| COC(C#N)CC#N | 203 ± 2 | -68 ± 2 | addition |
| COC(=N)/C=C\C#N | 217 ± 2 | -67 ± 2 | addition |
| COC(C#N)C=C=N | 238 ± 2 | 41 ± 2 | addition |
| C/N=C(O)/C=C\C#N | 327 ± 2 | -76 ± 2 |  |


N#C/C=C\c1ccc(C(F)(F)F)cc1.NO

| product | barrier (kJ/mol) | reaction energy (kJ/mol) | kind |
|---|---|---|---|
| N=C=CC(NO)c1ccc(C(F)(F)F)cc1 | 188 ± 5 | 31 ± 5 | addition |


N#C/C=C/C1CC1.NO

| product | barrier (kJ/mol) | reaction energy (kJ/mol) | kind |
|---|---|---|---|
| N#CCC(NO)C1CC1 | 166 ± 3 | -85 ± 3 | addition |
| N=C=CC(NO)C1CC1 | 200 ± 3 | 30 ± 3 | addition |
| N=C=CC(ON)C1CC1 | 253 ± 3 | 51 ± 3 | addition |
| N#CC(CC1CC1)NO | 353 ± 3 | -65 ± 3 | addition |


CS(=O)/C=C/C#N.[SiH4]

| product | barrier (kJ/mol) | reaction energy (kJ/mol) | kind |
|---|---|---|---|
| C[S+]([CH-]CC#N)O[SiH3] | 173 ± 3 | -115 ± 2 | addition |
| CS(=O)CC=C=N[SiH3] | 201 ± 2 | -92 ± 2 | addition |
| CS(=O)C([SiH3])CC#N | 233 ± 3 | -128 ± 2 | addition |


C[Si](C)(C)/C=C/C#N.P

| product | barrier (kJ/mol) | reaction energy (kJ/mol) | kind |
|---|---|---|---|
| C[Si](C)(C)C(P)CC#N | 179 ± 3 | -103 ± 3 | addition |


C/C=C/C#N.c1c[nH]cn1

| product | barrier (kJ/mol) | reaction energy (kJ/mol) | kind |
|---|---|---|---|
| C/C=C/C1=N[C@@H]2C=N[C@H]1N2 | 167 ± 3 | 87 ± 3 | [4+2] cycloaddition |
| C=C[C@@H](C#N)[C@@H]1CN=CN1 | 179 ± 3 | 3 ± 3 | addition |
| C[C@@H]1C=C=N[C@H]2NC=N[C@@H]12 | 189 ± 3 | 131 ± 3 | [4+2] cycloaddition |
| C/C=C/C(=N)C1C=NC=N1 | 191 ± 3 | 40 ± 3 | addition |
| C[C@@H]1C=C=N[C@@H]2NC=N[C@H]12 | 193 ± 3 | 142 ± 3 | [4+2] cycloaddition |
| C/C=C/C(=N)n1ccnc1 | 248 ± 3 | -30 ± 3 | addition |
| CC(C=C=N)c1cnc[nH]1 | 250 ± 3 | 8 ± 3 | addition |


F.N#C/C=C/CF

| product | barrier (kJ/mol) | reaction energy (kJ/mol) | kind |
|---|---|---|---|
| N=C(F)/C=C/CF | 190 ± 2 | -22 ± 2 | addition |
| N#CCC(F)CF | 208 ± 2 | -54 ± 2 | addition |
| N#CC(F)CCF | 240 ± 2 | -36 ± 2 | addition |
| N=C=CC(F)CF | 249 ± 2 | 54 ± 2 | addition |


C=COC.N#C/C=C\C#N

| product | barrier (kJ/mol) | reaction energy (kJ/mol) | kind |
|---|---|---|---|
| CO[C@@H]1C[C@@H](C#N)C=C=N1 | 132 ± 3 | 61 ± 3 | [4+2] cycloaddition |
| CO[C@@H]1CN=C=C[C@H]1C#N | 185 ± 3 | 77 ± 3 | [4+2] cycloaddition |
| CO/C=C/C(C#N)C=C=N | 233 ± 3 | 2 ± 3 | addition |
| COCCN=C=C=CC#N | 252 ± 3 | 90 ± 3 | addition |
| C=C(OC)C(C#N)C=C=N | 281 ± 3 | -6 ± 3 | addition |


N#C/C=C/N.O=COO

| product | barrier (kJ/mol) | reaction energy (kJ/mol) | kind |
|---|---|---|---|
| N#C[C@@H]1O[C@H]1N.O=CO | 72 ± 3 | -177 ± 3 |  |
| N#C/C=C/[NH2+][O-].O=CO | 108 ± 3 | 23 ± 3 |  |
| N=C=CC(N)C(=O)OO | 269 ± 3 | 24 ± 3 | addition |


CCC/C=C(/N)S

| product | barrier (kJ/mol) | reaction energy (kJ/mol) | kind |
|---|---|---|---|
| CCC/C=C(/[NH3+])[S-] | 135 ± 2 | 81 ± 2 | [1,3] hydrogen shift |
| CCCCC(N)=S | 190 ± 2 | -69 ± 2 | [1,3] hydrogen shift |
| C=CC(N)=S.CC | 247 ± 2 | 27 ± 2 | loss of ethane |
| CCCCC(=N)S | 256 ± 2 | -23 ± 2 | [1,3] hydrogen shift |
| CCCC=C=N.S | 256 ± 2 | 112 ± 2 | loss of hydrogen sulfide |
| C=C.C=CC(N)S | 274 ± 2 | 137 ± 2 | loss of ethylene |


C[Si](C)(C)Cc1ccccc1

| product | barrier (kJ/mol) | reaction energy (kJ/mol) | kind |
|---|---|---|---|
| C[Si]1(C)CC2=CCC=CC2C1 | 392 ± 3 | 96 ± 3 |  |


C#CC(CCC)OCN

| product | barrier (kJ/mol) | reaction energy (kJ/mol) | kind |
|---|---|---|---|
| C=C=CCCC.NC=O | 196 ± 3 | -51 ± 3 |  |
| C#CC(O)CCC.C=N | 247 ± 3 | 78 ± 3 |  |
| C=C=COCN.C=CC | 249 ± 3 | 107 ± 3 | loss of propene |
| C#C/C=C/CC.NCO | 296 ± 3 | 51 ± 3 |  |
| C=C1CCCC1OCN | 331 ± 3 | -127 ± 3 |  |